Calculated reaction path (gas phase, electronic energies; ±3 kJ/mol)

C/C=C/C(C)(Br)CCC → CCC/C(C)=C/C(C)Br ([1,3] shift of a group)

24
reactant, positions in Å
C 3.17 -1.16 1.08
C 1.92 -1.30 0.26
C 1.19 -0.26 -0.15
C -0.07 -0.35 -0.95
C -0.42 -1.75 -1.41
Br 0.27 0.71 -2.60
C -1.26 0.28 -0.23
C -1.06 1.68 0.33
C -2.37 2.24 0.89
H 3.08 -1.70 2.02
H 3.38 -0.12 1.29
H 4.03 -1.58 0.55
H 1.63 -2.31 -0.00
H 1.51 0.74 0.11
H 0.39 -2.20 -1.99
H -1.31 -1.72 -2.04
H -0.63 -2.38 -0.55
H -2.11 0.29 -0.93
H -1.52 -0.40 0.58
H -0.31 1.65 1.12
H -0.68 2.34 -0.45
H -2.78 1.59 1.66
H -3.11 2.34 0.10
H -2.22 3.22 1.33

24
transition state, 158 kJ/mol above the reactant
C 3.24 -1.05 0.87
C 1.89 -1.36 0.34
C 0.77 -0.66 0.70
C -0.41 -0.80 -0.04
C -0.69 -2.00 -0.86
Br 1.48 0.18 -2.28
C -1.46 0.25 0.02
C -0.97 1.70 0.08
C -2.14 2.67 0.07
H 3.79 -1.96 1.09
H 3.19 -0.41 1.74
H 3.78 -0.53 0.08
H 1.81 -2.14 -0.40
H 0.87 0.18 1.37
H -0.26 -1.81 -1.84
H -1.76 -2.14 -0.97
H -0.24 -2.90 -0.45
H -2.13 0.12 -0.83
H -2.06 0.02 0.91
H -0.37 1.86 0.98
H -0.32 1.86 -0.77
H -2.78 2.53 0.94
H -2.76 2.53 -0.82
H -1.79 3.70 0.07

24
product, 0 kJ/mol relative to the reactant
C 3.29 -0.74 0.64
C 2.21 -1.00 -0.39
C 0.97 -0.23 -0.14
C -0.28 -0.64 -0.40
C -0.61 -1.94 -1.07
Br 2.93 -0.49 -2.17
C -1.49 0.20 -0.09
C -1.25 1.56 0.54
C -2.56 2.29 0.81
H 2.93 -1.05 1.62
H 3.53 0.33 0.69
H 4.20 -1.28 0.41
H 2.03 -2.06 -0.49
H 1.12 0.75 0.29
H -1.13 -1.75 -2.01
H -1.28 -2.53 -0.45
H 0.27 -2.55 -1.30
H -2.05 0.33 -1.02
H -2.14 -0.38 0.57
H -0.69 1.45 1.47
H -0.63 2.17 -0.13
H -3.18 1.71 1.49
H -3.12 2.43 -0.11
H -2.39 3.27 1.26

Bond lengths, start to saddle to product (Å; atoms in order): C4-Br6 2.00, 3.09, 3.67; C2-Br6 3.87, 3.07, 1.99